Calculated reactions, lowest barriers found (electronic energies, gas phase; products apart; ±0.6 kcal/mol)

reaction, reaction energy, barrier (kcal/mol)
C=C1/C(=C\F)NC1Cl>>C=C1C=N/C1=C/F.Cl  18  33
C=C1/C(=C\F)NC1Cl>>C=C1C(CF)=[NH+][C-]1Cl  36  75
C=C1/C(=C\F)NC1Cl>>C=C1[C@@H](Cl)N2[C@@H](F)[C@H]12  13  76
C=C1/C(=C\F)NC1Cl>>F[C@@H]1CC2=C1N[C@H]2Cl  41  79
C=C1/C(=C\F)NC1Cl>>C[C@@]12/C(=C\F)N1[C@H]2Cl  26  90
C=C1/C(=C\F)NC1Cl>>C#CC(Cl)N/C=C/F  14  114